[R]C#C with pyrrole (addition): computed barriers against R (electronic energies, gas phase; relative to separate molecules; lowest routes found; ±0.6 kcal/mol)

R = fluoromethyl: C#CCF.c1cc[nH]c1 → FC/C=C/C1C=CN=C1

barrier, kcal/mol
C#CC#C.c1cc[nH]c1 → C#C/C=C/C1C=CN=C1: 55
C#CCF.c1cc[nH]c1 → FC/C=C/C1C=CN=C1: 51
C#CC(F)F.c1cc[nH]c1 → FC(F)/C=C/C1C=CN=C1: 50
C#C.c1cc[nH]c1 → C=CC1C=CN=C1: 52
C#C[SiH3].c1cc[nH]c1 → [SiH3]/C=C/C1C=CN=C1: 51
C#CCl.c1cc[nH]c1 → Cl/C=C/C1C=CN=C1: 53